Calculated reactions and barriers (electronic energies, gas phase; reactants and products apart; closed-shell steps only; machine-learned potential)

reactant: C1=C2NC[CH:1]([NH:2][NH:3]1)[O:4]2
product: C(C(NC[CH:1]=[NH:2])=[O:4])=[NH:3]
bonds: broken C1-O4, N2-N3
barrier: 18 ± 1 kcal/mol
reaction energy: -68 ± 1 kcal/mol

reactant: C1C2NN[CH:1]=C(O2)[NH:2]1
product: C1C2NN[CH2:1]C(=[N:2]1)O2
bonds: broken N2-H3; formed C1-H3
barrier: 80 ± 2 kcal/mol
reaction energy: -10 ± 1 kcal/mol

---

reactant: CC1(C)C[CH:3]([SH:4])[O:2]/C1=[CH:1]\C
product: CC(C)(C[CH:3]=[S:4])C([CH2:1]C)=[O:2]
bonds: broken O2-C3, S4-H5; formed C1-H5
barrier: 38 ± 1 kcal/mol
reaction energy: 0 ± 1 kcal/mol

reactant: C/C=C1/C(C)(C)C[CH:2]([SH:3])[O:1]1
product: C/C=C(/C(C)(C)C[CH:2]=[S:3])[OH:1]
bonds: broken O1-C2, S3-H4; formed O1-H4
barrier: 41 ± 1 kcal/mol
reaction energy: +12 ± 1 kcal/mol

reactant: C/C=C1\O[CH:1]([SH:2])[CH2:3]C1(C)C
product: C/C=C1\O[CH:1]=[CH:3]C1(C)C.[SH2:2]
bonds: broken C1-S2, C3-H4; formed S2-H4
barrier: 58 ± 1 kcal/mol
reaction energy: +20 ± 1 kcal/mol

reactant: C/C=C1/C(C)(C)[CH2:3][CH:2](S)[O:1]1
product: C/C=C(/C(C)(C)/[CH:3]=[CH:2]\S)[OH:1]
bonds: broken O1-C2, C3-H4; formed O1-H4
barrier: 73 ± 2 kcal/mol
reaction energy: +12 ± 1 kcal/mol

reactant: C/C=C1\O[CH:1]([SH:2])[CH2:3]C1(C)C
product: C/C=C(\O[CH:1]=[S:2])C(C)(C)[CH3:3]
bonds: broken C1-C3, S2-H4; formed C3-H4
barrier: 80 ± 1 kcal/mol
reaction energy: +10 ± 1 kcal/mol

reactant: C/C=[C:1]1/C(C)(C)C[CH:3](S)[O:2]1
product: C/C=[CH:1]/C(C)(C)C[C:3](S)=[O:2]
bonds: broken C1-O2, C3-H4; formed C1-H4
barrier: 97 ± 1 kcal/mol
reaction energy: -4 ± 1 kcal/mol

---

reactant: COC(F)[CH2:1][NH:2][OH:3]
product: COC(F)[CH:1]=[NH:2].[OH2:3]
bonds: broken C1-H4, N2-O3; formed O3-H4
barrier: 61 ± 1 kcal/mol
reaction energy: -23 ± 1 kcal/mol

reactant: CO[CH:1]([F:2])[CH2:3][NH:4]O
product: CO[CH:1]([CH2:3][F:2])[NH:4]O
bonds: broken C1-F2, C3-N4; formed C1-N4, F2-C3
barrier: 77 ± 1 kcal/mol
reaction energy: +7 ± 1 kcal/mol

reactant: ONC[CH:3]([O:2][CH3:1])[F:4]
product: ONC[CH:3]=[O:2].[CH3:1][F:4]
bonds: broken C1-O2, C3-F4; formed C1-F4
barrier: 81 ± 1 kcal/mol
reaction energy: +16 ± 1 kcal/mol

reactant: CO[CH:1](F)[CH2:2][NH:3][OH:4]
product: CO[CH:1](F)[NH:3][CH2:2][OH:4]
bonds: broken C1-C2, N3-O4; formed C1-N3, C2-O4
barrier: 92 ± 1 kcal/mol
reaction energy: -38 ± 1 kcal/mol

---

reactant: FC(S)[SiH3:3].ON[C:2](CF)=[CH2:1]
product: ON[C@@H:2](CF)[CH2:1][SiH2:3][C@@H](F)S
bonds: broken Si3-H4; formed C1-Si3, C2-H4
barrier: 47 ± 1 kcal/mol
reaction energy: -31 ± 1 kcal/mol

reactant: C=C(CF)[NH:1]O.FC(S)[SiH3:2]
product: C=C(CF)[N:1](O)[SiH2:2]C(F)S.[H:3][H:4]
bonds: broken N1-H3, Si2-H4; formed N1-Si2, H3-H4
barrier: 47 ± 1 kcal/mol
reaction energy: -4 ± 1 kcal/mol

reactant: C=C(CF)N[OH:1].F[CH:2](S)[SiH3:3]
product: C=C(CF)N[O:1][SiH3:3].F[CH2:2]S
bonds: broken O1-H4, C2-Si3; formed O1-Si3, H4-C2
barrier: 49 ± 1 kcal/mol
reaction energy: -24 ± 1 kcal/mol